Isomers by computed energy, kcal/mol (gas phase, electronic energies; best shapes found)

CS(=O)(=O)[C@@H]1CC[C@@H]([SiH3])CC1 < C=S(=O)(O)C1CCC([SiH3])CC1 < CS(=O)(O)=C1CCC([SiH3])CC1 < CS1(=O)(O)C2CCC([SiH3])C1C2 < C=CC([SiH3])CCC=S(C)(=O)O
0, 47 ± 1, 51 ± 1, 63 ± 1, 70 ± 1

CC(=N)CC(=N)C=O < CC12C[C-]3C(O1)[NH+]3N2 < CC12CC(=CO1)NN2
0, 75 ± 1, 80 ± 1

OCC1CCCCC1 < OC1CCCCCC1 < CCC1CCCOC1 < CCCCC/C=C/O
0, 4 ± 1, 8 ± 1, 18 ± 1

C=NC(F)(F)C(O)Cl < C=N[C@](F)(Cl)[C@H](O)F < OC(Cl)/C(F)=N\CF
0, 2 ± 1, 3 ± 1

O=C1[C@H]2NO[C@@H]1N2 < O=C[C@]12N[C@H]1NO2 < C1=C2ONC2NO1
0, 16 ± 1, 58 ± 1

N#CC1=CC=CC1 < C#CCC(=C)C#N < C=C(C#N)C1C=C1 < [C-]#[N+]C(=C)CC#C
0, 37 ± 1, 56 ± 1, 59 ± 1

C=C(C)C1CCCCC1 ≈ CCC=C1CCCCC1 < C/C=C/C1CCCCC1 < C=CCC1CCCCC1 < C1CCC(C2CC2)CC1
0, 0, 1 ± 1, 3 ± 1, 8 ± 1

CC(O)C#CCC#N < C[C@@H]1O[C@]12C[C@H]2C#N < C[C@H](O)C1=C[C@H]1C#N < CC(O)=C=CC=C=N < C[C@@H]1OC(=N)[C@@H]2C=C21
0, 10 ± 1, 13 ± 1, 17 ± 1, 30 ± 1

O=NSC1(F)OCP[SiH2]1 < O=N[Si@H]1PCO[C@@]1(F)S < O=N[SiH2]PCOC(F)=S < C=P[SiH2]C(O)(F)SN=O
0, 2 ± 2, 10 ± 2, 11 ± 1

NC(=O)C=C=S < N=C(O)C=C=S < NC(=O)C#CS ≈ NC(O)=C=C=S < N=C(O)C#CS
0, 12 ± 1, 18 ± 1, 18 ± 1, 29 ± 1